Loss of ethylene, calculated (gas phase, no zero-point energy; products apart; closed-shell steps only; ±0.03 eV)

(barrier, reaction energy; eV)
OCB1CCOC1 → C=C.OCB1CO1: 1.64, 0.74
CCC(=C=S)CNC → C=C.CNCC#CS: 2.50, 1.78
C/C=C(\C)C(S)(CC)CO → C=C.CC/C(C)=C(/S)CO: 2.65, 1.13
BCO/C(=C/C)CCC → BCOC(=C)CC.C=C: 2.66, 1.08
CC[Si]1(C)NC(=O)CC1=O → C=C.C[SiH]1NC(=O)CC1=O: 2.86, 1.55
C=C=C(C)CNCC → C=C.C=C=C(C)CN: 3.17, 0.91